Isomers by computed energy, eV (gas phase, electronic energies; best shapes found; machine-learned potential, ±0.03 eV)

isomer,energy
CSCC1CCCC1,0.00
C=CC(CC)CSC,0.65
CSC[C@H]1CC[C@H]1C,0.77

---

isomer,energy
C=C=C(C)N(O)C=O,0.00
CC#CCN(O)C=O,0.00
C=C=C(C)O/C=N/O,0.68

---

isomer,energy
NC(=P)C(O)=C1CCC1,0.00
N=C(P)C(O)=C1CCC1,0.03
N/C(P)=C(/O)C1=CCC1,0.36
N/C(P)=C(/O)[C@@]12C[C@@H]1C2,1.12

---

isomer,energy
C/N=C1\CCC(C)(O)O1,0.00
CC/C(C)=N\OC(C)=O,1.07
CC1=NOC(C)(O)CC1,1.12
CC(=O)CC/C(C)=N\O,1.33
CC(=O)CC/C(C)=[NH+]\[O-],1.77
C=C(O)CC/C(C)=N\O,1.83
CC(=O)CCC(C)N=O,2.10

---

isomer,energy
CO[C@H]1CS[C@@]2(Br)NC=NN12,0.00
COC[C@H]1S[C@@]2(Br)NC=NN12,0.86
CO/C=C/SC1(Br)N=NCN1,0.96
COC(C=S)N1CNC(Br)=N1,1.18

---

isomer,energy
CBO/C=C\C,0.00
CBO/C=C/C,0.02
C=C/C=[O+]\[BH2-]C,1.90

---

isomer,energy
N=C(O)/C=C(/CN)CC=O,0.00
N=C(O)/C=C(\CN)CC=O,0.13
NCC(=C=C(N)O)CC=O,1.23
NCC(=C=C([NH3+])[O-])CC=O,1.84
[NH-]C(O)=C=C(C=[NH2+])CCO,2.03

---

isomer,energy
CC(=S)[C@]1(C)CC[C@H]1C,0.00
C=C1S[C@]1(C)[C@H](C)CC,0.18
C=C(S)[C@]1(C)CC[C@H]1C,0.20

---

isomer,energy
CC[C@H](O)[C@@H](C)BF,0.00
B[C@H](C)[C@@H](O)CCF,2.26
BCCC(O)CCF,2.42

---

isomer,energy
CCC1C=CSC(F)=C1,0.00
C#CC(CC)CC(F)=S,1.09
CCC1=C=CSC(F)C1,1.42
C#CC(/C=C(\F)S)CC,1.50
C=C(F)SC=C=CCC,1.51